Computed reactant, transition state and product (gas phase, no zero-point energy; ±0.6 kcal/mol)

N#CCCCC(=O)O → C=C(O)O.C=CC#N

Reactant (Å):
C -0.29 0.33 -0.93
C 0.92 -0.39 -0.33
C 1.32 0.24 0.98
O 0.74 0.08 2.02
O 2.38 1.06 0.85
C -1.57 0.16 -0.11
C -1.98 -1.25 -0.07
N -2.27 -2.37 -0.07
H -0.45 -0.05 -1.94
H -0.08 1.40 -1.02
H 0.68 -1.43 -0.15
H 1.76 -0.34 -1.02
H 2.54 1.43 1.73
H -1.42 0.50 0.92
H -2.38 0.74 -0.54

Transition state (Å), 66.2 kcal/mol above it:
C -0.46 0.21 -1.08
C 1.31 -0.51 -0.37
C 1.33 0.23 0.79
O 0.42 0.07 1.71
O 2.09 1.32 0.89
C -1.49 0.15 -0.13
C -2.29 -1.02 -0.04
N -2.91 -2.00 0.05
H -0.43 -0.53 -1.87
H -0.10 1.19 -1.37
H 0.97 -1.53 -0.28
H 2.06 -0.30 -1.12
H 1.81 1.80 1.68
H -0.49 -0.04 1.19
H -1.90 1.07 0.27

Product (Å), at +42.4 kcal/mol:
C -0.91 1.66 -1.36
C 1.21 -1.16 -0.38
C 1.51 -0.87 0.89
O 0.70 -1.00 1.96
O 2.71 -0.40 1.26
C -2.05 1.19 -0.85
C -2.04 0.12 0.10
N -2.00 -0.73 0.88
H 0.04 1.24 -1.07
H -0.93 2.47 -2.08
H 0.26 -1.59 -0.63
H 1.96 -1.02 -1.14
H 2.67 -0.22 2.20
H -0.21 -1.17 1.68
H -3.02 1.58 -1.13

Bond lengths, start to saddle to product (Å; atoms in order): C1–C2 1.53, 2.05, 3.67; C6–H14 1.09, 1.67, 3.92; O4–H14 2.46, 1.05, 0.97